Computed reactions, easiest found (gas phase, electronic energies; products apart; closed-shell steps only)

From C#CC(N)/C(C)=C/C

| product | barrier (kcal/mol) | reaction energy (kcal/mol) | kind |
|---|---|---|---|
| C=C[C@@]1(C)C(=C)[C@@H]1N | 53.7 ± 0.6 | 4.7 ± 0.6 |  |
| C=C[C@@]1(C)C(=C)[C@H]1N | 55.6 ± 0.6 | 4.2 ± 0.6 |  |
| C=C=CN.CC#CC | 67.2 ± 0.6 | 30.5 ± 0.6 |  |
| C#C.C/C=C(\C)C=N | 67.8 ± 0.6 | 16.3 ± 0.6 | loss of acetylene |
| CC1=C(C)C2[NH2+][C-]2C1 | 71.5 ± 0.6 | 26.9 ± 0.6 |  |
| C#C/C=C(\C)C=C.N | 79.3 ± 0.6 | 6.7 ± 0.6 | loss of ammonia |
| C=C1NC1/C(C)=C/C | 90.2 ± 0.6 | 4.1 ± 0.6 |  |

From C=C(CC)[SiH](C#N)/C(Br)=C/C

| product | barrier (kcal/mol) | reaction energy (kcal/mol) | kind |
|---|---|---|---|
| C/C=C(Br)/[Si](C#N)=C(/C)CC | 72.7 ± 0.8 | 22.4 ± 0.8 | [1,3] hydrogen shift |
| C=C(CC)[Si@@]1(C#N)[C@@H](C)[C@@H]1Br | 78.0 ± 2.1 | 16.4 ± 0.8 |  |
| C=C(CC)[Si]1(/C(Br)=C/C)C=N1 | 87.9 ± 2.1 | 31.6 ± 0.8 |  |
| CC[C@@H]1CC(C)=C(Br)[Si@H]1C#N | 99.3 ± 0.8 | -17.1 ± 0.8 |  |

From C/C(=C/O)C(=N)Cl

| product | barrier (kcal/mol) | reaction energy (kcal/mol) | kind |
|---|---|---|---|
| C/C(C=O)=C(/N)Cl | 5.3 ± 0.5 | -1.0 ± 0.5 | [1,5] hydrogen shift |
| CC(=C=N)C=O.Cl | 28.0 ± 0.5 | 26.1 ± 0.5 | loss of hydrogen chloride |
| C/C(C#N)=C/O.Cl | 43.9 ± 0.5 | 9.6 ± 0.5 | loss of hydrogen chloride |